Computed reactions, easiest found (electronic energies, gas phase; reactants and products apart; closed-shell steps only)

From FCC1CCN=C1Br
  C=C1CCN=C1Br.F   activation energy 63.2 ± 0.6 kcal/mol, ΔE = 9.6 ± 0.6 kcal/mol
  FCC1=C(Br)N=CC1.[H][H]   activation energy 67.7 ± 0.6 kcal/mol, ΔE = 35.4 ± 0.6 kcal/mol
  FCC1CC=[NH+][C-]1Br   activation energy 77.3 ± 0.6 kcal/mol, ΔE = 38.6 ± 0.6 kcal/mol
  N#CC(CF)CCBr   activation energy 82.4 ± 0.6 kcal/mol, ΔE = -3.3 ± 0.6 kcal/mol
  BrC1=CCC=N1.CF   activation energy 84.2 ± 0.6 kcal/mol, ΔE = 26.3 ± 0.6 kcal/mol
  C/C=N\C(Br)=C\CF   activation energy 92.3 ± 0.6 kcal/mol, ΔE = 21.0 ± 0.6 kcal/mol
  FC1CCCN=C1Br   activation energy 93.8 ± 0.6 kcal/mol, ΔE = -0.3 ± 0.6 kcal/mol
  C=N/C(Br)=C(\C)CF   activation energy 97.0 ± 0.6 kcal/mol, ΔE = 19.2 ± 0.6 kcal/mol

From NC(=O)N=S.O=c1cccco1
  NC(=O)N1S[C@@H]2C=C[C@H]1OC2=O   activation energy -3.5 ± 2.2 kcal/mol, ΔE = -38.8 ± 2.2 kcal/mol
  N/C([O-])=N/[SH+]c1ccc(=O)oc1   activation energy 26.1 ± 2.2 kcal/mol, ΔE = -16.1 ± 2.2 kcal/mol
  NC(=O)NSOC1=C=CC=CO1   activation energy 29.1 ± 2.2 kcal/mol, ΔE = 26.1 ± 2.2 kcal/mol
  O=C1NC([O-])=N[S+]2C(/C=C\O)C12   activation energy 39.9 ± 2.2 kcal/mol, ΔE = -7.5 ± 2.2 kcal/mol
  N=C(N=S)OC1C=CC(=O)OC1   activation energy 52.1 ± 2.2 kcal/mol, ΔE = 12.2 ± 2.2 kcal/mol
  O=C(N=S)NC1CC=CC(=O)O1   activation energy 60.5 ± 2.2 kcal/mol, ΔE = -10.3 ± 2.2 kcal/mol

From C=CC(S(C)=O)S(C)=O
  C/C=C/S(C)=O.C=S=O   activation energy 40.2 ± 0.6 kcal/mol, ΔE = 12.4 ± 0.6 kcal/mol
  C=C[C-](S(C)=O)[S+](C)O   activation energy 46.6 ± 0.6 kcal/mol, ΔE = 18.6 ± 0.6 kcal/mol
  C=CC(S(C)=O)[S+]([CH2-])O   activation energy 55.7 ± 0.6 kcal/mol, ΔE = 25.6 ± 0.6 kcal/mol
  C=CC(C)S(=O)OSC   activation energy 56.4 ± 0.7 kcal/mol, ΔE = -10.6 ± 0.6 kcal/mol
  C=C[CH-][S+](C)O.C=S=O   activation energy 65.6 ± 0.6 kcal/mol, ΔE = 37.1 ± 0.6 kcal/mol

From OC1=CSNC(=S)O1
  N=C=S.O=C(O)C=S   activation energy 25.0 ± 0.6 kcal/mol, ΔE = -8.7 ± 0.6 kcal/mol
  OC1=CSN=C(S)O1   activation energy 37.1 ± 0.6 kcal/mol, ΔE = 4.9 ± 0.6 kcal/mol
  O=C=CSNC(O)=S   activation energy 44.7 ± 0.6 kcal/mol, ΔE = -6.9 ± 0.6 kcal/mol
  O=C1CSNC(=S)O1   activation energy 50.1 ± 0.6 kcal/mol, ΔE = -17.4 ± 0.6 kcal/mol

From NC/C=C/C[SiH3]
  NCCC1C[SiH2]1   activation energy 56.3 ± 0.4 kcal/mol, ΔE = 10.9 ± 0.4 kcal/mol
  [NH3+]C/[C-]=C/C[SiH3]   activation energy 70.9 ± 0.4 kcal/mol, ΔE = 69.9 ± 0.4 kcal/mol
  C=C/C=C\[SiH3].N   activation energy 73.6 ± 0.4 kcal/mol, ΔE = 12.2 ± 0.4 kcal/mol
  C=C/C=C/N.[SiH4]   activation energy 76.6 ± 0.5 kcal/mol, ΔE = 22.2 ± 0.4 kcal/mol
  [SiH3]CCC1CN1   activation energy 79.2 ± 0.5 kcal/mol, ΔE = 10.9 ± 0.4 kcal/mol

From C=CONC(N=O)OC
  CC=O.COC(=N)N=O   activation energy 27.7 ± 0.7 kcal/mol, ΔE = -43.1 ± 0.7 kcal/mol
  C=CO/N=C/N=O.CO   activation energy 57.1 ± 0.7 kcal/mol, ΔE = 7.7 ± 0.7 kcal/mol
  C=CON/C(=N\O)OC   activation energy 65.7 ± 2.1 kcal/mol, ΔE = -24.8 ± 0.6 kcal/mol